Isomers by computed energy, kJ/mol (electronic energies, gas phase; best shapes found; ±3 kJ/mol)

CC(=O)CC(C=N)ON=O < CC(=O)C/C=C/N[N+](=O)[O-] < CC(=O)C/C=C/N=[N+](\[O-])O < CC(=O)C/C=C/O[N+](=N)[O-]
0, 63, 88, 129